Calculated reactions, lowest barriers found (gas phase, electronic energies; relative to separate molecules; closed-shell steps only; machine-learned potential, ±0.7 kcal/mol)

product, barrier, reaction energy (kcal/mol)

Reactions of CC(=S)P(N)CCCl
CC1(CCCl)SP1N	47	-14


Reactions of C#CSCOC.N=C1CC(O)O1
COCS/C=C/N=C1/CC(O)O1	81	-34